Calculated reactions and barriers (electronic energies, gas phase; products apart; closed-shell steps only)

reactant: CC1CC(=[O:1])[NH:2]N1
product: CC1CC([OH:1])=[N:2]N1
bonds: broken N2–H3; formed O1–H3
barrier: 225 ± 2 kJ/mol
reaction energy: 32 ± 2 kJ/mol

reactant: CC1N[NH:3][C:2](=O)[CH2:1]1
product: CC(N[NH2:3])[CH:1]=[C:2]=O
bonds: broken C1–H4, C2–N3; formed N3–H4
barrier: 353 ± 2 kJ/mol
reaction energy: 143 ± 2 kJ/mol

reactant: CC1C[C:1](=[O:2])N[NH:3]1
product: C[C@@H]1C[C@@:1]2([OH:2])N[N:3]12
bonds: broken N3–H4; formed C1–N3, O2–H4
barrier: 386 ± 2 kJ/mol
reaction energy: 190 ± 2 kJ/mol

reactant: CC1C[C:1](=O)[NH:2][NH:3]1
product: CC(C[CH:1]=O)[N:3]=[NH:2]
bonds: broken C1–N2, N3–H4; formed C1–H4
barrier: 400 ± 3 kJ/mol
reaction energy: 117 ± 2 kJ/mol

reactant: CC1CC(=[O:1])N[NH:2]1
product: CC1CC([OH:1])=[NH+][N-:2]1
bonds: broken N2–H3; formed O1–H3
barrier: 412 ± 9 kJ/mol
reaction energy: 176 ± 2 kJ/mol

reactant: O=C1C[CH:2]([CH3:1])[NH:3]N1
product: O=C1C[CH:2]=[N:3]N1.[CH4:1]
bonds: broken C1–C2, N3–H4; formed C1–H4
barrier: 506 ± 2 kJ/mol
reaction energy: 33 ± 2 kJ/mol


reactant: CC(=[CH2:1])[C:2](C)(C(=O)Cl)[O:3][CH2:4]C
product: CC([CH3:1])=[C:2](C)C(=O)Cl.C[CH:4]=[O:3]
bonds: broken C2–O3, C4–H5; formed C1–H5
barrier: 190 ± 3 kJ/mol
reaction energy: 6 ± 3 kJ/mol

reactant: C=C(C)[C:1](C(=O)Cl)([CH3:2])[O:3]CC
product: C=C(C)[C:1](C(=O)Cl)=[CH2:2].CC[OH:3]
bonds: broken C1–O3, C2–H4; formed O3–H4
barrier: 287 ± 3 kJ/mol
reaction energy: 63 ± 3 kJ/mol

reactant: C=C(C)C(C)(C(=O)Cl)[O:1][CH2:2][CH3:3]
product: C=C(C)C(C)(C(=O)Cl)[OH:1].[CH2:2]=[CH2:3]
bonds: broken O1–C2, C3–H4; formed O1–H4
barrier: 296 ± 3 kJ/mol
reaction energy: 70 ± 3 kJ/mol

reactant: CCO[C:3](C)(C(Cl)=[O:4])[C:2](C)=[CH2:1]
product: CCO/[C:3](C)=C(/Cl)[OH:4].C[C:2]#[CH:1]
bonds: broken C1–H5, C2–C3; formed O4–H5
barrier: 329 ± 3 kJ/mol
reaction energy: 217 ± 3 kJ/mol

reactant: CCOC(C)(C(=[CH2:1])[CH3:2])[C:3](Cl)=[O:4]
product: CCO[C@@]1(C)C(=[CH2:2])[CH2:1][O:4][C@H:3]1Cl
bonds: broken C2–H5; formed C1–O4, C3–H5
barrier: 352 ± 9 kJ/mol
reaction energy: 37 ± 3 kJ/mol

reactant: CCOC(C)(C(=[CH2:1])[CH3:2])[C:3](Cl)=[O:4]
product: CCO[C@]1(C)C(=[CH2:2])[CH2:1][O:4][C@H:3]1Cl
bonds: broken C2–H5; formed C1–O4, C3–H5
barrier: 364 ± 9 kJ/mol
reaction energy: 36 ± 3 kJ/mol